Ring closure (ring of 5), calculated (gas phase, electronic energies; closed-shell steps only; machine-learned potential, ±3 kJ/mol)

(reaction energy, barrier; kJ/mol)
- C=C(CC)N=C=C=CO → CCC1=N[C]/C(=C\O)C1: 41, 199
- C#CSC=C=CO → O/C=C1\C=[C-][S+]=C1: -42, 80
- C/C([O-])=C\C(=O)CC#N → CC(=O)C1N=[C-]CC1=O: 242, 254
- C/[O+]=C(/CCc1ccccc1)OC(C)=O → CO[C@]1(OC(C)=O)CCC2=C[CH+]C=C[C@@H]21: 67, 117
- C/C=C(/C=S)CC(N)O → C[C@H]1[OH+][C@@H](N)C/C1=C/[S-]: 174, 176
- B/C(O)=C\C(=C)O → C=C1C=C(O)[BH2-][OH+]1: -47, 27